Calculated barriers (electronic energies, gas phase; relative to separate molecules; closed-shell steps only; machine-learned potential)

Reactions of C=C=C(O)ON.COC1=C2SC12
- C=C1[C@]2(SC=C2OC)[C@@]1(O)ON: barrier 35 ± 9 kJ/mol

---

Reactions of C#C[C@]1(C)CN[C@@H](C)O1
- C=C=C(C)CNC(C)=O: barrier 192 ± 3 kJ/mol
- CC1OC2(C)[C-]=C[NH+]1C2: barrier 198 ± 3 kJ/mol
- C#CC(C)(O)CNC=C: barrier 246 ± 3 kJ/mol
- CC1=C=COC(C)NC1: barrier 269 ± 3 kJ/mol
- C#CC(=C)CNC(C)O: barrier 281 ± 3 kJ/mol
- C#C.C=C1CNC(C)O1: barrier 333 ± 3 kJ/mol
- C#CC(C)(CN)OC=C: barrier 364 ± 3 kJ/mol

---

Reactions of C[C@H](F)OC[C@H](N)O
- CC(F)OCC=O.N: barrier 177 ± 2 kJ/mol
- C=COCC(N)O.F: barrier 201 ± 2 kJ/mol
- CC(F)OCC=N.O: barrier 247 ± 2 kJ/mol
- CC(F)O/C=C/N.O: barrier 284 ± 2 kJ/mol
- C=CF.NC(O)CO: barrier 342 ± 2 kJ/mol

---

Reactions of NOC(=O)NS
- NO/C(O)=N\S: barrier 212 ± 2 kJ/mol
- OC1(NS)NO1: barrier 264 ± 2 kJ/mol